Retro-[3+2] cycloaddition, calculated barrier and reaction energy (gas phase, electronic energies; products apart; ±0.6 kcal/mol)

barrier, reaction energy in kcal/mol
- C=C(Br)CN1NCOC1C → C=C(Br)C[N+](=N)[CH-]C.C=O: 45, 40
- C=C(Br)CN1NCOC1C → C=C(Br)C/N=[NH+]\[CH2-].CC=O: 44, 34
- CC1(Br)N=NCN1 → N#N.[CH2-]/[NH+]=C(\C)Br: 19, 1
- CNC1CSNN1 → C=S.CN/C=[NH+]\[NH-]: 37, 50